Isomers by computed energy, kcal/mol (gas phase, electronic energies; best shapes found; from a machine-learned potential, ±0.6 kcal/mol)

isomer,energy
C=C([SiH3])/C(C)=C/F,0.0
C=C(C)/C([SiH3])=C/F,1.0
CC1CC([SiH3])=C1F,4.8
CC1=C(F)C([SiH3])C1,6.0
C[C@@]12C[C@@]1([SiH3])[C@@H]2F,19.9
C[C@H]1CC(=[SiH2])[C@@H]1F,24.8

---

isomer,energy
N=CC(=O)C(F)C#CO,0.0
O=C=CC(F)C1=CNO1,25.6
O=C=C1[C@@H](F)[C@@]12CNO2,42.8
OC#CC(F)C1=CNO1,60.2
OC#C[C@@H](F)[C@@H]1[C]NO1,85.4

---

isomer,energy
CCOC(=C=C(O)Cl)/C=N/C,0.0
CCOC(=C=CCl)/C=[N+](/C)[O-],31.1
CCO/C(C#CCl)=C/N(C)O,46.1

---

isomer,energy
CC(C)(F)CCC(=O)O,0.0
CC(C)(F)CC(=O)CO,20.6
CC(C)(F)CC(O)C=O,24.4
CC(C)(F)/C=C/C(O)O,29.8
CC(C)(F)C[C@@H]1O[C@H]1O,41.0

---

isomer,energy
C=CSC(N)(CF)C(C)=O,0.0
C=CSC(N)(CF)CC=O,6.8
C=CS[C@@](N)(CF)[C@H]1CO1,28.7

---

isomer,energy
C=C(C)C(=N)SC,0.0
C[C@@]12CN[C@]1(C)S2,13.5
CSC1=C(C)CN1,21.5

---

isomer,energy
C[C@@H]1CO[C@](O)(Cl)C1=S,0.0
C[C@@H]1CO[C@@](O)(Cl)C1=S,0.5
CC(CO)C(=S)C(=O)Cl,5.7
C[C@@H]1CO[C@]1(S)C(=O)Cl,13.3
CC1COS/C1=C(\O)Cl,21.2

---

isomer,energy
CNC1([SiH3])OCC=C1F,0.0
C/N=C(\[SiH3])OC/C=C/F,4.6
C/N=C([SiH3])/C(F)=C\CO,5.4
C/N=C([SiH3])\C(F)=C/CO,8.0
CN1[C@]2(F)CCO[C@]12[SiH3],8.4

---

isomer,energy
C=C(C=C=NN)/C=C(\C)SS,0.0
C=C1[C@@H]2[C@H]1[C]N(N)[C@@]2(C)SS,25.1
C#CN(N)C(C)(C=C=C)SS,37.3

---

isomer,energy
COC1=C(Cl)C(C)SC1=O,0.0
CC1COC(C(=O)S)=C1Cl,5.5
CC#CC(Cl)(OC)C(=O)S,39.2
CC#CC(Cl)(OC)C(O)=S,44.1